[1,3] hydrogen shift: 25 computed examples (gas phase, no zero-point energy; closed-shell steps only; from a machine-learned potential)

barrier, reaction energy in kJ/mol
- C=C(N)SC(F)C(C)C → C=C([NH-])[SH+]C(F)C(C)C: 278 ± 3, 245 ± 3
- CCC(OC(=O)F)C(=O)OC → CC/C(OC(=O)F)=C(\O)OC: 317 ± 3, 127 ± 3
- C/C(O)=C(\O)[SiH](C)CN → CC(=O)[C@@H](O)[Si@H](C)CN: 240 ± 3, -31 ± 3
- C/C=N/C(CC)=C(\C)OC → C=CN/C(CC)=C(\C)OC: 279 ± 3, 18 ± 3
- CS(=O)(=O)Oc1cccc(C[N+](=O)[O-])c1 → CS(=O)(=O)Oc1cccc(/C=[N+](\[O-])O)c1: 270 ± 4, 31 ± 4
- O=C1CCSC(=O)C1 → O=C1CC(O)=CCS1: 285 ± 2, 42 ± 2
- C=C=CC(N)=C=N → C=C=CC(=N)C=N: 209 ± 2, -63 ± 2
- Cc1cccc(S(C)=O)c1 → [CH2-][S+](O)c1cccc(C)c1: 212 ± 3, 125 ± 3
- CSc1cccc(CC(C)=O)c1 → C=C(O)Cc1cccc(SC)c1: 294 ± 4, 52 ± 4
- CC(NN)C(N)=O → C/C(NN)=C(/N)O: 309 ± 2, 102 ± 2
- O=C(O)Cc1cccc(Cl)c1 → OC(O)=Cc1cccc(Cl)c1: 317 ± 3, 88 ± 3
- NC(=O)Cc1cccc(F)c1 → N=C(O)Cc1cccc(F)c1: 197 ± 3, 46 ± 3
- C/C(O)=C(\O)[SiH](C)CN → C/C(O)=C(\O)[Si-](C)C[NH3+]: 267 ± 3, 215 ± 3
- CC1=C2N[C@@H](S)C(=O)[C@]2(O)C1 → CC1=C2[NH2+][C@@H]([S-])C(=O)[C@]2(O)C1: 116 ± 3, 69 ± 3
- C=C(CC)NC#N → CC/C(C)=N\C#N: 262 ± 2, -29 ± 2
- O=[N+]([O-])Nc1cccc(CF)c1 → [O-]/[N+](O)=N\c1cccc(CF)c1: 153 ± 4, 28 ± 4
- CC1(S)OCNCC1=O → CC1(S)OCNC=C1O: 296 ± 3, 28 ± 3
- C=C1CC(C(C)=O)=C1N → CC(=O)C1=C(N)C(C)=C1: 372 ± 3, 111 ± 3
- CC(=O)Nc1cccc(C)c1 → CC(=O)/N=C1\C=CC=C(C)C1: 338 ± 3, 133 ± 3
- CC(=O)c1cccc(CC=O)c1 → C=C(O)c1cccc(CC=O)c1: 281 ± 2, 51 ± 2
- CCCNC(=S)/C(C)=N/C → CC/C=[NH+]/C([S-])/C(C)=N/C: 353 ± 3, 137 ± 3
- CN(C)C=C=C(N)C(Cl)=C=O → CN(C)/C=C/C(=N)C(Cl)=C=O: 182 ± 3, -101 ± 3
- CNC1CO[SiH2]C1=O → CNC1CO[SiH]=C1O: 316 ± 3, 146 ± 2
- CCC#CC(C)(Cl)CC(=O)S → CCC#CC(C)(Cl)CC(O)=S: 133 ± 3, 11 ± 3
- Cc1cccc(N[N+](=O)[O-])c1 → Cc1cccc(/N=[N+](\[O-])O)c1: 150 ± 3, 29 ± 3